Calculated relative energies of isomers, eV (electronic energies, gas phase; best shapes found; from a machine-learned potential)

| isomer | energy |
|---|---|
| C=CC/C(=N\C(=O)O)OSC | 0.00 |
| C=C/C=C(\N=C(O)O)OSC | 0.57 ± 0.03 |
| CSO[C@]12C[C@H](C1)OC(O)=N2 | 0.63 ± 0.03 |
| CSO[C@@]12C[C@@H]1COC(O)=N2 | 0.84 ± 0.03 |

| isomer | energy |
|---|---|
| C/C=C\C(F)=C\C | 0.00 |
| CC=C=CC(C)F | 0.58 ± 0.02 |
| C/C=C1\[C@@H](C)[C@@H]1F | 1.02 ± 0.02 |

| isomer | energy |
|---|---|
| C=COC(=N)C=C=O | 0.00 |
| N=C1C=C2OCC2O1 | 0.87 ± 0.02 |
| N=C=CC1OCC1=O | 0.87 ± 0.02 |
| C=C1OCC1OC#N | 1.01 ± 0.02 |
| O=C1NC1C1=CCO1 | 1.57 ± 0.02 |
| NC1=C=C2OCC2O1 | 2.44 ± 0.02 |

| isomer | energy |
|---|---|
| NC1(C=O)CO1 | 0.00 |
| COC([O-])=C=[NH2+] | 0.44 ± 0.02 |
| COC(N)=C=O | 0.52 ± 0.02 |

| isomer | energy |
|---|---|
| CC1CCCCCO1 | 0.00 |
| CCOC1CCCC1 | 0.06 ± 0.01 |
| C=CCC(C)OCC | 0.71 ± 0.01 |

| isomer | energy |
|---|---|
| OCC1CN[SiH2]N(O)C1=S | 0.00 |
| OCC1=C(S)N(O)[SiH2]NC1 | 1.09 ± 0.03 |
| OC[C@@H]1CN[SiH2]N2O[C@@]12S | 1.39 ± 0.03 |
| OCC1=C([S-])[NH+](O)[SiH2]NC1 | 1.45 ± 0.03 |
| ON1[SiH2]NC[C@@]2(CO2)[C@H]1S | 1.66 ± 0.03 |
| OCC1=C([S-])N(O)[SiH2][NH2+]C1 | 1.90 ± 0.03 |